Loss of ammonia, calculated (electronic energies, gas phase; closed-shell steps only; from a machine-learned potential, ±0.6 kcal/mol)

barrier in kcal/mol
CCC(N)CSC#N>>C/C=C/CSC#N.N  78
CN(CO)CC(N)(N)CN>>CN(CO)CC(=N)CN.N  56
NC(O)(Cl)CSCO>>N.O=C(Cl)CSCO  35
CCC(N)(O)N(C)N>>CCC(=O)N(C)N.N  39
CC(=O)OCC(C#N)CN>>C=C(C#N)COC(C)=O.N  60
CN(CO)CC(N)(N)CN>>CN(CO)C/C(N)=C/N.N  72
Cc1ccc(C(C#N)CCN)cc1>>C=CC(C#N)c1ccc(C)cc1.N  72
CC(C)(N)/C(Cl)=C(\N)O>>C=C(C)/C(Cl)=C(\N)O.N  71
C[C@@H]1CON(O)[C@@]1(C)N>>C=C1C(C)CON1O.N  76
N#CC(Br)CN>>C=C(Br)C#N.N  57